[R]CS(=O)(=O)Cl with methanethiolate (substitution at carbon): computed barriers for 10 substituents R (gas phase, no zero-point energy; relative to the pair in contact; products in contact; lowest routes found; from a machine-learned potential)

R = dimethylamino: CN(C)CS(=O)(=O)Cl.C[S-] → CSCN(C)C.O=S([O-])Cl

| R | barrier (kcal/mol) | reaction energy (kcal/mol) |
|---|---|---|
| hydroxymethyl | 15.4 ± 0.6 | -32.7 ± 0.6 |
| bromo | 12.6 ± 0.6 | -48.7 ± 0.6 |
| 4-(trifluoromethyl)phenyl | 8.9 ± 1.2 | -43.1 ± 1.2 |
| dimethylamino | 2.5 ± 0.7 | -42.2 ± 0.7 |
| H | 9.7 ± 0.6 | -41.4 ± 0.5 |
| methylthio | 14.3 ± 0.6 | -40.1 ± 0.6 |
| dimethylphosphino | 15.9 ± 0.7 | -40.0 ± 0.7 |
| allyl | 10.8 ± 0.7 | -39.5 ± 0.7 |
| propynyl | 9.4 ± 0.7 | -45.2 ± 0.7 |
| fluoro | 8.5 ± 0.6 | -49.3 ± 0.6 |